Easiest reactions found, calculated (electronic energies, gas phase; products apart; closed-shell steps only; machine-learned potential)

Reactant: CSC(O)C1=C(C)C1
Product: C=S.CC1C/C1=C/O
Reaction energy: 14.2 ± 0.6 kcal/mol
Barrier: 38.6 ± 0.6 kcal/mol

Reactant: CSC(O)C1=C(C)C1
Product: CC1=C(C=O)C1.CS
Reaction energy: 13.4 ± 0.6 kcal/mol
Barrier: 48.0 ± 0.6 kcal/mol

Reactant: C=NBC1=CC(=C)OC(F)C1
Product: C=C=CC(=C)BN=C.O=CF
Reaction energy: 39.6 ± 0.8 kcal/mol
Barrier: 64.4 ± 0.8 kcal/mol

Reactant: C=NBC1=CC(=C)OC(F)C1
Product: C=NBC1=CC(F)OC(C)=C1
Reaction energy: -2.8 ± 0.8 kcal/mol
Barrier: 70.8 ± 0.8 kcal/mol

Reactant: C=NBC1=CC(=C)OC(F)C1
Product: C=NBC(=C/C(=C)O)/C=C/F
Reaction energy: 22.3 ± 0.8 kcal/mol
Barrier: 81.3 ± 0.8 kcal/mol

Reactant: C=NBC1=CC(=C)OC(F)C1
Product: C=NB=C1C=C(C)OC(F)C1
Reaction energy: 15.7 ± 0.8 kcal/mol
Barrier: 91.3 ± 0.8 kcal/mol

Reactant: C=NBC1=CC(=C)OC(F)C1
Product: C=C/C=C(/BN=C)CC(=O)F
Reaction energy: -4.2 ± 0.8 kcal/mol
Barrier: 95.9 ± 0.8 kcal/mol

Reactant: C#CC(=C)/C=C/C(N=C)OC
Product: C#CC(=C)C/C=C/OC.C#N
Reaction energy: 4.8 ± 0.8 kcal/mol
Barrier: 46.9 ± 0.8 kcal/mol

Reactant: C#CC(=C)/C=C/C(N=C)OC
Product: C#CC1=C=CC(OC)NCC1
Reaction energy: 11.6 ± 0.8 kcal/mol
Barrier: 76.9 ± 0.8 kcal/mol

Reactant: CC1=CC(C(N)O)=C=CB1
Product: CC1=CC2=C(C=[BH-]1)[NH2+]C2O
Reaction energy: -14.7 ± 0.7 kcal/mol
Barrier: 5.3 ± 0.7 kcal/mol

Reactant: CC1=CC(C(N)O)=C=CB1
Product: C[C@@H]1BC#CC([C@H](N)O)=C1
Reaction energy: 10.0 ± 0.7 kcal/mol
Barrier: 32.6 ± 0.7 kcal/mol

Reactant: CC1=CC(C(N)O)=C=CB1
Product: CC1=CC(C=O)=C=CB1.N
Reaction energy: 6.0 ± 0.7 kcal/mol
Barrier: 40.3 ± 0.7 kcal/mol

Reactant: CC1=CC(C(N)O)=C=CB1
Product: C[C@@H]1C=C([C@@H](N)O)C2=CB21
Reaction energy: 12.7 ± 0.7 kcal/mol
Barrier: 41.3 ± 0.7 kcal/mol

Reactant: CC1=CC(C(N)O)=C=CB1
Product: CC1=CC(C=N)=C=CB1.O
Reaction energy: 8.9 ± 0.7 kcal/mol
Barrier: 54.4 ± 0.7 kcal/mol

Reactant: CC=C=C(Cl)C(C)=S
Product: C=CC1=C(Cl)C1(C)S
Reaction energy: 20.4 ± 0.6 kcal/mol
Barrier: 48.3 ± 0.6 kcal/mol

Reactant: CC=C=C(Cl)C(C)=S
Product: C/C=C/C(Cl)=C1\CS1
Reaction energy: -5.4 ± 0.6 kcal/mol
Barrier: 49.7 ± 2.1 kcal/mol

Reactant: CC=C=C(Cl)C(C)=S
Product: C/C(S)=C(\Cl)C1=CC1
Reaction energy: 20.3 ± 0.6 kcal/mol
Barrier: 55.0 ± 0.6 kcal/mol

Reactant: CC=C=C(Cl)C(C)=S
Product: C=CC#CC(C)=S.Cl
Reaction energy: 16.1 ± 0.6 kcal/mol
Barrier: 55.1 ± 0.6 kcal/mol

Reactant: CC=C=C(Cl)C(C)=S
Product: C#C/C(Cl)=C(/C)SC
Reaction energy: 8.1 ± 0.6 kcal/mol
Barrier: 70.8 ± 0.6 kcal/mol

Reactant: CC1(Cl)C(=O)OC2=C1C2
Product: C/C(C(=O)Cl)=C1\CC1=O
Reaction energy: -25.9 ± 0.6 kcal/mol
Barrier: 38.4 ± 0.6 kcal/mol

Reactant: CC1(Cl)C(=O)OC2=C1C2
Product: C=C1OC(=O)C(C)=C1Cl
Reaction energy: -74.9 ± 0.6 kcal/mol
Barrier: 51.5 ± 2.1 kcal/mol

Reactant: CC1(Cl)C(=O)OC2=C1C2
Product: C=C1C(=O)OC2=C1C2.Cl
Reaction energy: 14.6 ± 0.6 kcal/mol
Barrier: 60.9 ± 0.9 kcal/mol

Reactant: CC1(Cl)C(=O)OC2=C1C2
Product: C=C1OC(=O)C(Cl)=C1C
Reaction energy: -73.6 ± 0.6 kcal/mol
Barrier: 62.7 ± 0.7 kcal/mol